Loss of formaldehyde, calculated reaction energy and barrier (gas phase, no zero-point energy; products apart; closed-shell steps only; machine-learned potential)

reaction energy, barrier in kcal/mol
CONC#CN → C=O.N=C=CN: -34.3 ± 0.4, 20.2 ± 0.4
COCC1/C(=C(/C)O)N1OC → C=O.COC[C@H]1N=C1[C@H](C)O: -21.9 ± 0.8, 31.7 ± 0.8
CC#CC12CN1COCS2 → C=NCC(=S)C#CC.C=O: 12.1 ± 0.7, 42.0 ± 0.8
CCC(C)=C=C(CO)N=O → C=O.CCC(C)=C=C=NO: 21.8 ± 0.7, 47.6 ± 0.7
C=CC(OC)C1CNC1 → C/C=C/C1CNC1.C=O: 8.9 ± 0.6, 48.1 ± 0.7
OCC/C=C(\B(O)O)C1CC1 → C=CC(B(O)O)C1CC1.C=O: 26.9 ± 0.8, 49.8 ± 0.8
C[C@H](CN)[C@H](C=O)CO → C=O.CC(/C=C\O)CN: 26.3 ± 0.6, 50.6 ± 0.6
CNC/C(Cl)=C(/C)CO → C/C=C(\Cl)CNC.C=O: 21.8 ± 0.6, 87.7 ± 0.6
CCC#C[C@H](F)[C@@H](CO)SC → C=O.CCC#CC(F)CSC: 20.0 ± 0.8, 96.5 ± 0.8
OCC/C(=C\B(O)O)C1CC1 → C/C(=C\B(O)O)C1CC1.C=O: 22.8 ± 0.8, 97.0 ± 0.8